Computed reactions and their energies (gas phase, no zero-point energy; reactants and products apart; closed-shell steps only; machine-learned potential, ±3 kJ/mol)

C=C/C(C)=C1/CC=NNC1Br

| product | reaction energy (kJ/mol) | kind |
|---|---|---|
| C/C(=C/CBr)C1=CNN=CC1 | -13 | [1,5] shift of a group |
| C/C(=C\CBr)C1=CNN=CC1 | -20 | [1,5] shift of a group |
| Br.C=C=C(C)C1=CNN=CC1 | 117 | loss of hydrogen bromide |
| CC1=C2CC=NNC2(Br)CC1 | -89 |  |


CC(CO)NS.N[SiH](N)CO

| product | reaction energy (kJ/mol) | kind |
|---|---|---|
| CC(CO)(NS)[Si](N)(N)CO.[H][H] | 33 |  |


C=C1C/C1=C(\Cl)OCOCC

| product | reaction energy (kJ/mol) | kind |
|---|---|---|
| CCOCCC1=C(C(=O)Cl)C1 | -71 | [1,5] shift of a group |


COc1ccc(CC(O)C(F)(F)F)cc1

| product | reaction energy (kJ/mol) | kind |
|---|---|---|
| C=C1C=CC(OC)=CC1.O=CC(F)(F)F | 228 |  |
| COc1ccc(/C=C/C(F)(F)F)cc1.O | 46 | loss of water |
| COC1=C[C@H]2O[C@@H](C(F)(F)F)C[C@@H]2C=C1 | 119 |  |
| COc1ccc(C)cc1.O=CC(F)(F)F | 102 |  |
| C=O.OC(Cc1ccccc1)C(F)(F)F | 54 | loss of formaldehyde |